Computed reactions and their energies (gas phase, electronic energies; reactants and products apart; from a machine-learned potential)

From CN(C=S)C(O)O
* C/N=C/S.O=CO, energy change +12.8 ± 0.5 kcal/mol  (loss of formic acid)
* CN(C=O)C=S.O, energy change +3.0 ± 0.5 kcal/mol  (loss of water)
* CNC=S.O=CO, energy change +1.0 ± 0.5 kcal/mol  (loss of formic acid)
* CS/C=N/C(O)O, energy change +5.6 ± 0.5 kcal/mol  ([1,3] shift of a group)
* CN(C=S)C(=O)O.[H][H], energy change +6.6 ± 0.5 kcal/mol  (loss of hydrogen)
From C#CC1(C)NS1.C1=C2[N-][NH+]12
* C[C@@]1(C2=C[C@H]2C2=NN2)NS1, energy change -75.7 ± 0.7 kcal/mol
From C=C[C@@H](C(C)C)[C@H](C)N
* C/C=C/C(C)C.CC=N, energy change +15.7 ± 0.6 kcal/mol
* C/C=C/C(C)N.C=CC, energy change +22.0 ± 0.6 kcal/mol  (loss of propene)
* C.C=CC(C=N)C(C)C, energy change +16.1 ± 0.6 kcal/mol  (loss of methane)
* C[C@H](N)C1[C@H](C)C[C@H]1C, energy change +1.1 ± 0.6 kcal/mol
From CCC1=C2[C@@H](C)[C@@]12O
* CC=C=C([C]O)CC, energy change +10.1 ± 0.4 kcal/mol
* CCC1=CC(C)C1=O, energy change -52.5 ± 0.3 kcal/mol
* CCC1=CC(C)=C1O, energy change -4.7 ± 0.3 kcal/mol
* CCC#CC(C)C=O, energy change -38.1 ± 0.3 kcal/mol
From C/C=C(/C)C1(C)CC=N1
* C=C/N=C(C)\C(C)=C/C, energy change -8.6 ± 0.6 kcal/mol  (ring opening)
* C=C(CC=N)/C(C)=C\C, energy change -6.2 ± 0.6 kcal/mol
From C=N/C(C)=C(/F)CO
* CC1=NCC1(F)CO, energy change +0.6 ± 0.6 kcal/mol  (ring closure (ring of 4))
* C/N=C(C)\C(F)=C\O, energy change -1.1 ± 0.6 kcal/mol  ([1,5] hydrogen shift)
* C=C(F)/C(C)=N\CO, energy change -1.0 ± 0.6 kcal/mol  ([1,5] shift of a group)
* CC1=C(F)COCN1, energy change -9.8 ± 0.6 kcal/mol
* CC1=NCOCC1F, energy change -14.2 ± 0.6 kcal/mol
* C=NC(C)(O)C(=C)F, energy change -1.4 ± 0.6 kcal/mol  ([1,3] shift of a group)
* C=N[C@@]1(C)[C@H](F)[C@@H]1O, energy change +18.4 ± 0.6 kcal/mol
* C=N[C@@H](C)[C@@]1(F)CO1, energy change +9.5 ± 0.6 kcal/mol
* C=N/C(C)=C/F.C=O, energy change +24.8 ± 0.6 kcal/mol  (loss of formaldehyde)
From NC1=C(CF)C(O)C1
* C=C(N)/C(=C/O)CF, energy change -7.6 ± 0.6 kcal/mol  (ring opening)
* C=C1C(=N)CC1O.F, energy change +11.2 ± 0.6 kcal/mol  (loss of hydrogen fluoride)
* C=C1[C@@H](O)C[C@]1(N)F, energy change -0.7 ± 0.6 kcal/mol  ([1,3] shift of a group)
* N/C(=C\CF)CC=O, energy change -13.7 ± 0.6 kcal/mol
* N=C1CC=C1CF.O, energy change +13.4 ± 0.6 kcal/mol  (loss of water)
* NC1=C(CF)C=C1.O, energy change +55.2 ± 0.6 kcal/mol  (loss of water)
* CC(O)C(=C=N)CF, energy change +1.3 ± 0.6 kcal/mol
From O=C(O)C[SiH3].S=C1NCSN1
* O.O=C(C[SiH3])SC1=NSCN1, energy change +9.4 ± 0.8 kcal/mol
* O=C(O)C[SiH2]SC1NCSN1, energy change -23.9 ± 0.8 kcal/mol  (addition)